Loss of carbon dioxide, calculated barrier and reaction energy (gas phase, electronic energies; products apart; closed-shell steps only)

(barrier, reaction energy; kJ/mol)
CC(C)=NC(=O)O>>CC(C)=N.O=C=O  139 ± 2  -21 ± 2
CC(C(=O)O)C(=O)OCCl>>C/C=C(\O)OCCl.O=C=O  152 ± 3  79 ± 3
CC1C=NOC(=O)C(=O)C1=O>>CC1C=NC(=O)C1=O.O=C=O  170 ± 9  -259 ± 3
C=CC(C)(N)C(=O)O>>C/C=C(\C)N.O=C=O  171 ± 2  -47 ± 2
C=CC(C)(N)C(=O)O>>C/C=C(/C)N.O=C=O  181 ± 2  -52 ± 2
C/C=C(/C)COC=O>>C=C(C)CC.O=C=O  219 ± 1  -80 ± 1
C=CC(C)(N)C(=O)O>>C=CC(C)N.O=C=O  318 ± 2  -22 ± 2
CC(C(=O)O)C(=O)OCCl>>CCC(=O)OCCl.O=C=O  326 ± 3  -26 ± 3
O=C(O)[C@@H]1CCO[C@H]1S>>O=C=O.SC1CCCO1  327 ± 3  -22 ± 3